Loss of chloride, calculated (gas phase, no zero-point energy; products in contact; closed-shell steps only; machine-learned potential)

barrier, reaction energy in kcal/mol
CC(C)(C)C(Cl)C[S-] → CC(C)(C)C1CS1.[Cl-]: 6.9 ± 0.6, -15.3 ± 0.6
[S-]CC(Cl)CCl → ClCC1CS1.[Cl-]: 10.2 ± 0.4, -7.3 ± 0.4
[S-]CC(Cl)CCl → ClC1CSC1.[Cl-]: 18.6 ± 0.4, -4.9 ± 0.4
[S-]CC(Cl)c1ccco1 → C1=CC2SCC=C2O1.[Cl-]: 32.1 ± 0.7, +1.6 ± 0.6
CC(=O)CC(Cl)C[S-] → C=CCSC(C)=O.[Cl-]: 32.8 ± 0.6, -2.9 ± 0.6
NCC(Cl)C[S-] → N/C=C/CS.[Cl-]: 36.5 ± 0.4, -12.9 ± 0.4
CC(C)(C)C(Cl)C[S-] → CC(C)(C)/C=C/S.[Cl-]: 38.8 ± 0.6, -8.8 ± 0.6
NC(=O)C(Cl)C[S-] → NC(=O)C1CS1.[Cl-]: 42.3 ± 0.5, -14.7 ± 0.5
N#CCC(Cl)C[S-] → N#CC/C=C/S.[Cl-]: 45.0 ± 0.5, +0.3 ± 0.5
C#CCC(Cl)C[S-] → C#CC/C=C/S.[Cl-]: 46.2 ± 0.5, +0.1 ± 0.5
OB(O)C(Cl)C[S-] → OB(O)C1CS1.[Cl-]: 49.4 ± 2.1, -11.6 ± 0.5
Fc1ccc(C(Cl)C[S-])cc1 → FC12C=CC(=CCS1)C=C2.[Cl-]: 58.0 ± 0.9, +49.1 ± 0.8
[S-]CC(Cl)c1ccccc1 → C1=CC2C=CC1=CCS2.[Cl-]: 60.5 ± 0.8, +48.4 ± 0.7